Easiest reactions found, calculated (electronic energies, gas phase; products apart)

reaction, barrier, reaction energy (eV)
C=C/C=C/OCC=C -> C=CCC(C=C)C=O | 1.33 ± 0.01 | -0.55 ± 0.01
C=C/C=C/OCC=C -> C=CCOC1C=CC1 | 1.79 ± 0.01 | +0.62 ± 0.01
C=C/C=C/OCC=C -> C=CCC/C=C\C=O | 2.10 ± 0.09 | -0.64 ± 0.01
C=C/C=C/OCC=C -> C=CC.C=CC=C=O | 2.17 ± 0.01 | +0.25 ± 0.01
C=C/C=C/OCC=C -> C=C[CH-]/[O+]=C\CC=C | 2.54 ± 0.01 | +1.84 ± 0.02
C=C/C=C/OCC=C -> C=C=C.C=CCC=O | 2.72 ± 0.01 | +0.98 ± 0.01
C=C/C=C/OCC=C -> C=CC1=COCC1C | 3.96 ± 0.02 | -0.93 ± 0.01
C=C/C=C/OCC=C -> C=C[C@@H]1O[C@H]1/C=C/C | 4.04 ± 0.01 | +0.11 ± 0.01
C=C/C=C/OCC=C -> C=C[C@@H]1O[C@@H]1/C=C/C | 4.14 ± 0.01 | +0.14 ± 0.01
C#CC/C=C/OCC(=C)CN -> C#CCC(C=O)CC(=C)CN | 1.43 ± 0.03 | -0.76 ± 0.03
C#CC/C=C/OCC(=C)CN -> C=C(CN)COC1C=CC=C1 | 2.94 ± 0.03 | -1.15 ± 0.03
C#CC/C=C/OCC(=C)CN -> C#C[C@@H]1C[C@H]1OCC(=C)CN | 3.27 ± 0.03 | +0.32 ± 0.03
C#CC/C=C/OCC(=C)CN -> C#COCC(=C)CN.C=C=C | 3.57 ± 0.03 | +1.99 ± 0.03
C=C(F)CO/C=C/c1ccc(N)cc1 -> C=C(F)CC(C=O)c1ccc(N)cc1 | 1.31 ± 0.04 | -0.76 ± 0.04
C=CCO/C=C\S -> C=CCC(S)C=O | 1.46 ± 0.02 | -0.76 ± 0.02
C=CCO/C=C\S -> S=CC1CCCO1 | 1.72 ± 0.02 | -0.77 ± 0.02
C=C(CO/C=C\[SiH3])N(C)C -> C=C(CC([SiH3])C=O)N(C)C | 1.47 ± 0.03 | -0.77 ± 0.03
C=C(CO/C=C\[SiH3])N(C)C -> CN(C)C1=COCC([SiH3])C1 | 3.18 ± 0.03 | -0.67 ± 0.03
C=CCO/C=C\SC -> C=CCC(C=O)SC | 1.33 ± 0.02 | -0.84 ± 0.02
C=CCO/C=C\SC -> C=CC.CSC=C=O | 2.12 ± 0.02 | +0.13 ± 0.02
C=CCO/C=C\SC -> C=C=C.CSCC=O | 2.59 ± 0.03 | +0.69 ± 0.02
C=CCO/C=C\SC -> CSCC1C=CCO1 | 3.83 ± 0.03 | -0.81 ± 0.02
C=COCC(=C)C(C)=O -> C=C(CCC=O)C(C)=O | 1.32 ± 0.02 | -0.81 ± 0.02
C=COCC(=C)C(C)=O -> C=C1COCCOC1=C | 2.82 ± 0.02 | +0.33 ± 0.02
C=COCC(=C)C(C)=O -> C#C.C=C(CO)C(C)=O | 3.69 ± 0.02 | +1.40 ± 0.02
C=C([SiH3])CO/C=C\SC -> C=C([SiH3])CC(C=O)SC | 1.35 ± 0.03 | -0.77 ± 0.03
C=C([SiH3])CO/C=C\SC -> C=C(C)[SiH3].CSC=C=O | 2.15 ± 0.03 | +0.19 ± 0.03